Loss of ethane, calculated barrier and reaction energy (electronic energies, gas phase; products apart, ions in contact; closed-shell steps only; from a machine-learned potential)

(barrier, reaction energy; kcal/mol)
- CCSC(=N)CC → CC.CCSC#N: 100.9 ± 0.5, 12.6 ± 0.5
- C/C=N\C(C)C(=N)CC → C/C=N\C(C)C#N.CC: 100.8 ± 0.6, 7.9 ± 0.6
- C=C/C(N)=N/OCC → C=CC(=N)N=O.CC: 76.7 ± 0.6, 38.1 ± 0.6
- CCCN[O-] → C1[N-]O1.CC: 65.2 ± 0.3, 28.1 ± 0.4
- CCC(N)=C=CNC → C/N=C/C#CN.CC: 83.5 ± 0.6, 22.6 ± 0.6
- C/C=N\[C@H](C)[C@@H](P)CC → C/C=N\C(C)C=P.CC: 86.7 ± 0.6, 21.5 ± 0.6
- C=C(NS)C(O)CC → C=C(C=O)NS.CC: 92.1 ± 0.6, 10.7 ± 0.6
- C=C(Cl)[C@H](C(=N)S)[C@H](O)CC → C=C(Cl)C(C=O)C(=N)S.CC: 93.9 ± 0.8, 18.1 ± 0.8
- CCC(=N)CC → CC.CCC#N: 100.7 ± 0.4, 5.6 ± 0.4
- CCC1=C[C@H](N)O[C@H]1CC → CC.CCc1coc(N)c1: 74.3 ± 0.7, 7.5 ± 0.7